Calculated reactions, lowest barriers found (gas phase, electronic energies; relative to separate molecules; products apart, ions in contact; closed-shell steps only)

reaction, reaction energy, barrier (kcal/mol)
CO/C([O-])=C/C(F)OC>>CO/C=C/C(=O)OC.[F-]  -0.4 ± 0.6  10.2 ± 0.6
CO/C([O-])=C/C(F)OC>>[CH2-]OC(F)CC(=O)OC  +40.2 ± 0.6  41.8 ± 0.6
CO/C([O-])=C/C(F)OC>>COC(=O)[C@H](C)[C@@H]([O-])F  -20.4 ± 0.6  54.6 ± 0.6
NC1(S)C(F)=C1Br>>NC(=S)/C(F)=C/Br  -56.6 ± 0.5  12.9 ± 0.5
NC1(S)C(F)=C1Br>>NC(=S)/C(Br)=C/F  -55.7 ± 0.5  14.6 ± 0.5
NC1(S)C(F)=C1Br>>NC1=C(Br)C1(F)S  -15.3 ± 0.5  33.7 ± 0.6
C#C/C(=N/SC)SC>>C=C=C=NSC.C=S  +37.2 ± 0.6  47.8 ± 0.6
C#C/C(=N/SC)SC>>C#CC(=N)SC.C=S  +18.8 ± 0.6  59.4 ± 0.6
C#C/C(=N/SC)SC>>C#CC#N.CSSC  -1.9 ± 0.6  71.3 ± 2.1
CC1NC(=C=C=CO)O1>>C/C=[NH+]\C([O-])=C=C=CO  +2.8 ± 2.1  34.1 ± 0.6
CC1NC(=C=C=CO)O1>>CC=O.N=C=C=C=CO  +9.7 ± 0.6  45.2 ± 0.7
CC1NC(=C=C=CO)O1>>C[C@H]1N[C@@H](C#CC=O)O1  -8.3 ± 0.6  53.8 ± 0.6
CC1(N)CCBC(=O)C1>>C[C@]1(N)CC[BH2-][C@H]1C#[O+]  +15.5 ± 0.6  44.6 ± 0.6
CC1(N)CCBC(=O)C1>>C[C@]1(N)CCB2O[C@@H]2C1  -9.5 ± 0.6  68.7 ± 0.6
CC1(N)CCBC(=O)C1>>CCBC(=O)CC(C)=N  +11.8 ± 0.6  102.2 ± 0.6
CNCC1C=C(C)N(C)CC1>>CC/C(=C\C(C)=N\C)CNC  +11.3 ± 0.8  88.5 ± 2.2
CNCC1C=C(C)N(C)CC1>>C/C=C/C(C/C=N/C)CNC  +14.8 ± 0.8  94.5 ± 2.1
CNCC1C=C(C)N(C)CC1>>C=NC.CC1=CCCCN1C  +19.6 ± 0.8  102.0 ± 0.8
CNCC1C=C(C)N(C)CC1>>C=N/C(C)=C\C(CC)CNC  +14.8 ± 0.8  122.5 ± 0.8
O=C=C1COBS1>>B=O.C=C1SC1=O  +36.5 ± 0.5  38.8 ± 0.5
O=C=C1COBS1>>O=C1SC12BOC2  +31.8 ± 0.5  44.3 ± 0.5
O=C=C1COBS1>>O=C=C1C=[O+][BH2-]S1  +30.4 ± 0.5  64.2 ± 0.5
O=C=C1COBS1>>O=CC1=COBS1  -15.9 ± 0.5  64.4 ± 0.5
O=C=C1COBS1>>B1OCC2=C(O1)S2  +37.8 ± 0.5  74.5 ± 0.5
N#CN=C1CC(Cl)C1>>C=C=NC#N.C=CCl  +37.3 ± 0.6  56.1 ± 0.6
N#CN=C1CC(Cl)C1>>N=C=NC1=CC(Cl)C1  +9.5 ± 0.6  57.7 ± 0.6
N#CN=C1CC(Cl)C1>>C=C1CC(Cl)N=C=N1  +24.7 ± 0.6  60.0 ± 2.1
N#CN=C1CC(Cl)C1>>C=CC/C(Cl)=N/C#N  -2.7 ± 0.6  77.0 ± 0.6
N/C=C1/CCN1O>>N=CC1=NCC1.O  -25.1 ± 0.5  23.1 ± 0.5
C=C=C(Cl)CO.COCNC=O>>C=CC(Cl)(CO)O/C=N\COC  -13.9 ± 0.8  55.1 ± 0.9
C=C=C(Cl)CO.COCNC=O>>C=C(O/C=N\COC)C(Cl)CO  -14.0 ± 0.8  60.1 ± 0.8
CCCSC(=N)CN>>C=CC.NCC(N)=S  +12.1 ± 0.6  46.2 ± 0.6
CCCSC(=N)CN>>C=N.CCCS[C]N  +54.5 ± 0.6  55.7 ± 0.6
CCCSC(=N)CN>>CCCNC(=S)CN  -8.2 ± 0.6  65.2 ± 0.6
CCCSC(=N)CN>>CCCSC1(N)CN1  +20.6 ± 0.6  76.4 ± 0.6
CCCSC(=N)CN>>CCCSC#N.CN  +15.2 ± 0.6  84.4 ± 2.1
CCCSC(=N)CN>>CCCSCC(=N)N  -7.0 ± 0.6  103.0 ± 0.6
NC1(Cl)C=C(O)O1>>N/C(Cl)=C/C(=O)O  -38.2 ± 0.5  4.0 ± 0.5